Calculated reactions (electronic energies, gas phase)

{"reactant": "O=C=NOC1CC1", "reactions_kj_mol": [{"product": "O=C=NCCC=O", "barrier": 130, "error": 9}, {"product": "O=C1CCC2ON12", "barrier": 145, "error": 2}, {"product": "N#CO.O=C1CC1", "barrier": 204, "error": 9}]}